[1,3] hydrogen shift: 15 computed examples (gas phase, electronic energies; closed-shell steps only; from a machine-learned potential)

(barrier, reaction energy; kJ/mol)
- C=C(N)C(CO)C1CC1 → C=C([NH3+])[C-](CO)C1CC1: 322 ± 3, 234 ± 3
- O=C=C=C1C=NOC1 → O=C=Cc1cnoc1: 263 ± 2, -124 ± 2
- C#CC1C=C(O)CC1=C → C#CC1=C(C)CC(O)=C1: 404 ± 9, -43 ± 2
- CC(C)SSC(N)S → CC(C)SSC([NH3+])[S-]: 124 ± 2, 67 ± 2
- C[C@H]1OP(S)[C@@H](C)C/C1=N/O → C[C@H]1OP(S)[C@@H](C)C[C@H]1N=O: 341 ± 3, 61 ± 3
- CONC(S)[SiH2]C → CO[NH2+]C([S-])[SiH2]C: 140 ± 2, 95 ± 2
- CNC(=O)C(C)B(C)O → C/N=C(/O)C(C)B(C)O: 208 ± 3, 71 ± 3
- N[C@](O)(Cl)[C@@H]1NO1 → [NH3+][C@]([O-])(Cl)[C@@H]1NO1: 149 ± 2, 51 ± 2
- CCNC(=S)ON → CC/N=C(/S)ON: 180 ± 2, 70 ± 2
- C=C[C@](N)([C@@H](F)Br)[C@H]1CN1 → C=C[C@@]([NH3+])([C-]1CN1)[C@@H](F)Br: 327 ± 3, 295 ± 3
- C=C1[C@H](N)CS[C@@]1(N)Cl → C=C1[C@H]([NH3+])[CH-]S[C@@]1(N)Cl: 271 ± 3, 237 ± 3
- CC1C/C(=N\[SiH3])CO1 → CC1CC(N[SiH3])=CO1: 313 ± 2, 2 ± 2
- O=NPC=S → O=N/P=C/S: 107 ± 9, -30 ± 8
- CCC(N)(C#N)C(C)=O → C=C(O)C(N)(C#N)CC: 299 ± 3, 38 ± 3
- CC[C@H]1O[C@]1(C)NC → CC[C-]1OC1(C)[NH2+]C: 294 ± 2, 279 ± 2